Calculated relative energies of isomers, kJ/mol (gas phase, electronic energies; best shapes found; ±2 kJ/mol)

isomer,energy
CCC1=NC(=O)OC1,0
CCC(C=O)N=C=O,35
CC/C(=C/O)N=C=O,47
O=C1NC2(CC2)CO1,58

isomer,energy
C=C(CBr)SC,0
CS/C(C)=C\Br,10
C=CC(Br)SC,11
C=C(Br)CSC,15
CS[C@H]1C[C@H]1Br,45

isomer,energy
COC(=O)C(N)CC=O,0
COC(=O)C(N)/C=C\O,25
COC(=O)C(N)/C=C/O,42
CO[C@]1(O)OC=C[C@H]1N,60
CO/C(O)=C(\N)CC=O,105

isomer,energy
CC(C=O)CC(=O)O,0
O=CCCCC(=O)O,1
O=C(O)C[C@H]1C[C@H]1O,72